Isomers, calculated energies in kJ/mol (gas phase, electronic energies; best shapes found; ±3 kJ/mol)

| isomer | energy |
|---|---|
| O=[N+]([O-])NCCc1ccccc1 | 0 |
| [O-]/[N+](O)=N\CCc1ccccc1 | 39 |
| N=[N+]([O-])OCCc1ccccc1 | 66 |

| isomer | energy |
|---|---|
| COC(=O)CCN[N+](=O)[O-] | 0 |
| COC(=O)CC/N=[N+](\[O-])O | 44 |
| COC(=O)CCO[N+](=N)[O-] | 70 |
| COC(=O)CCNON=O | 96 |
| COC1([N+](=O)[O-])CCNO1 | 172 |

| isomer | energy |
|---|---|
| O=C(CCC(F)(F)F)OO | 0 |
| O=C(CC(F)(F)CF)OO | 61 |
| OC1(CCC(F)(F)F)OO1 | 62 |
| OO/C(O)=C\CC(F)(F)F | 109 |

| isomer | energy |
|---|---|
| C=N/C=C/C(C)=C(F)F | 0 |
| C=N[C@@H]1[C@H]2C(F)(F)[C@@]12C | 102 |
| C=C1C(/C=N/C)C1(F)F | 112 |